Lowest calculated barriers found (electronic energies, gas phase; relative to the pair in contact; products in contact; machine-learned potential)

Start: CN(C)CCCl.O=[N+]=O
→ C[N+](C)([O-])CCCl.N#[O+]: barrier 2 ± 2 kcal/mol   ΔE -12 ± 2 kcal/mol  (substitution at oxygen)

---

Start: CC(Cl)C(F)F.C[O-]
→ CO.C[C-](Cl)C(F)F: barrier 2 ± 1 kcal/mol   ΔE 0 ± 1 kcal/mol  (hydrogen transfer between molecules)
→ COC(C)C(F)F.[Cl-]: barrier 6 ± 1 kcal/mol   ΔE -44 ± 1 kcal/mol  (substitution at carbon)
→ CC(Cl)[C-](F)F.CO: barrier 8 ± 1 kcal/mol   ΔE 8 ± 1 kcal/mol  (hydrogen transfer between molecules)
→ C=CC(F)F.CO.[Cl-]: barrier 10 ± 1 kcal/mol   ΔE -31 ± 1 kcal/mol  (loss of chloride)

---

Start: CC(Cl)c1ccc(N)cc1.C[O-]
→ COC(C)c1ccc(N)cc1.[Cl-]: barrier 10 ± 1 kcal/mol   ΔE -40 ± 1 kcal/mol  (substitution at carbon)
→ COc1ccc(N)cc1.C[CH-]Cl: barrier 49 ± 1 kcal/mol   ΔE 31 ± 1 kcal/mol  (substitution at carbon)

---

Start: CC(=O)[O-].CC(Cl)[N+](=O)[O-]
→ CC(=O)O.CC(Cl)=[N+]([O-])[O-]: barrier 14 ± 1 kcal/mol   ΔE 4 ± 1 kcal/mol  (hydrogen transfer between molecules)
→ CC(=O)OC(C)Cl.O=N[O-]: barrier 30 ± 1 kcal/mol   ΔE -2 ± 1 kcal/mol  (substitution at carbon)

---

Start: CC(Cl)C=O.C[S-]
→ CSC(C)C=O.[Cl-]: barrier 6 ± 1 kcal/mol   ΔE -23 ± 1 kcal/mol  (substitution at carbon)
→ C/C(Cl)=C\[O-].CS: barrier 13 ± 1 kcal/mol   ΔE 10 ± 1 kcal/mol  (hydrogen transfer between molecules)
→ C/C(Cl)=C/[O-].CS: barrier 15 ± 1 kcal/mol   ΔE 11 ± 1 kcal/mol  (hydrogen transfer between molecules)
→ C=CC=O.CS.[Cl-]: barrier 24 ± 1 kcal/mol   ΔE -4 ± 1 kcal/mol  (loss of chloride)
→ CC=C=O.CS.[Cl-]: barrier 32 ± 1 kcal/mol   ΔE -10 ± 1 kcal/mol  (loss of chloride)

---

Start: CC(Cl)c1ccco1.[NH4+]
→ CC(Cl)C1=[O+]CC=C1.N: barrier 16 ± 1 kcal/mol   ΔE 9 ± 1 kcal/mol  (hydrogen transfer between molecules)
→ C[C@H](Cl)[C@@H]1C=CC=[O+]1.N: barrier 18 ± 1 kcal/mol   ΔE 13 ± 1 kcal/mol  (hydrogen transfer between molecules)
→ CC(Cl)C1=[O+]C=CC1.N: barrier 20 ± 1 kcal/mol   ΔE 18 ± 1 kcal/mol  (hydrogen transfer between molecules)

---

Start: CCCl.C[S-]
→ CCSC.[Cl-]: barrier 9 ± 1 kcal/mol   ΔE -28 ± 1 kcal/mol  (substitution at carbon)
→ C=C.CS.[Cl-]: barrier 20 ± 1 kcal/mol   ΔE -10 ± 1 kcal/mol  (loss of chloride)

---

Start: CC(Cl)CF.[OH-]
→ C[C-](Cl)CF.O: barrier 5 ± 1 kcal/mol   ΔE 2 ± 1 kcal/mol  (hydrogen transfer between molecules)
→ CC(O)CF.[Cl-]: barrier 12 ± 1 kcal/mol   ΔE -50 ± 1 kcal/mol  (substitution at carbon)
→ C/C=C\F.O.[Cl-]: barrier 15 ± 1 kcal/mol   ΔE -40 ± 1 kcal/mol  (loss of chloride)
→ CC(Cl)[CH-]F.O: barrier 16 ± 1 kcal/mol   ΔE 16 ± 1 kcal/mol  (hydrogen transfer between molecules)